Computed reactant, transition state and product (gas phase, electronic energies; machine-learned potential, ±0.6 kcal/mol)

COC1(O)COCCS1 → COC(=O)COCCS

Reactant (Å):
C 2.16 -1.77 -0.65
O 1.71 -0.50 -0.20
C 0.48 -0.50 0.42
O 0.50 -1.43 1.47
C 0.27 0.93 0.93
O -1.07 1.15 1.30
C -1.90 1.44 0.19
C -1.48 0.70 -1.08
S -0.93 -0.98 -0.69
H 3.12 -1.58 -1.14
H 2.30 -2.45 0.18
H 1.46 -2.19 -1.37
H -0.39 -1.47 1.82
H 0.88 1.03 1.83
H 0.62 1.64 0.19
H -1.89 2.51 -0.00
H -2.90 1.14 0.49
H -2.33 0.60 -1.75
H -0.69 1.22 -1.61

Transition state (Å), 35.3 kcal/mol above it:
C 2.51 -1.95 -0.06
O 2.04 -0.59 0.06
C 0.83 -0.44 0.49
O 0.24 -1.40 1.10
C 0.39 1.00 0.60
O -0.87 1.10 1.16
C -1.97 1.37 0.28
C -1.84 0.80 -1.11
S -1.24 -0.91 -1.14
H 3.50 -1.86 -0.50
H 2.55 -2.42 0.92
H 1.84 -2.49 -0.72
H -0.73 -1.30 0.61
H 1.11 1.47 1.28
H 0.49 1.47 -0.38
H -2.13 2.45 0.23
H -2.83 0.92 0.78
H -2.81 0.86 -1.59
H -1.16 1.40 -1.71

Product (Å), at -7.8 kcal/mol:
C 3.08 -1.10 0.08
O 2.25 0.02 0.40
C 0.95 -0.27 0.53
O 0.49 -1.37 0.40
C 0.18 0.99 0.91
O -1.18 0.77 1.09
C -1.99 1.11 -0.02
C -2.00 0.07 -1.13
S -2.73 -1.51 -0.64
H 4.09 -0.71 0.04
H 2.99 -1.87 0.84
H 2.80 -1.51 -0.89
H -1.75 -1.84 0.22
H 0.60 1.34 1.85
H 0.39 1.75 0.15
H -1.66 2.07 -0.43
H -3.00 1.22 0.37
H -2.61 0.43 -1.95
H -0.99 -0.11 -1.52

Bond lengths, start to saddle to product (Å; atoms in order): C3–S9 1.86, 2.68, 4.06; O4–H13 0.96, 1.09, 2.30; S9–H13 2.62, 1.86, 1.34